Computed activation energies (gas phase, electronic energies; relative to separate molecules; closed-shell steps only; from a machine-learned potential)

N#CC[C@@]12OCC(=O)[C@]1(F)O2
* N#CCC1(F)OCC(=O)C1=O, activation energy 113 ± 3 kJ/mol
* N#C/C=C1/OCC(=O)C1(O)F, activation energy 181 ± 4 kJ/mol
* C=C=NC1(F)C(=O)COC1=O, activation energy 253 ± 3 kJ/mol
* N#C/C=C1/OCC(O)=C(F)O1, activation energy 317 ± 3 kJ/mol
* N#C/C=C1\OC1(F)C(=O)CO, activation energy 319 ± 3 kJ/mol
* N#CC[C@@]12OC=C(O)[C@]1(F)O2, activation energy 332 ± 3 kJ/mol

CC1(C=O)C=N1.N=C1NC1S
* C[C@@]1([C@H](O)N2C(=N)[C@H]2S)C=N1, activation energy 152 ± 3 kJ/mol
* C[C@@]1(C=O)C=NC(=N)[C@@H](S)N1, activation energy 168 ± 9 kJ/mol

CC(=O)O.NC1=CC(=O)C=CC1=O
* CC(=O)OC1CC(=O)C=C(N)C1=O, activation energy 160 ± 4 kJ/mol
* CC(O)(O)C1C(=N)C(=O)C=CC1=O, activation energy 208 ± 4 kJ/mol
* CC(=O)O[C@@H]1C(=O)C=CC(=O)[C@H]1N, activation energy 289 ± 4 kJ/mol
* C[C@@H](O)O[C@H]1C(=N)C(=O)C=CC1=O, activation energy 294 ± 4 kJ/mol

O[C@@H]1O[C@H]1O
* O=CC(O)O, activation energy 148 ± 1 kJ/mol

C=C[C@@H]1ON(S)C[C@H]1C
* C=C[C@H](O)[C@H](C)CN=S, activation energy 160 ± 3 kJ/mol

N=C1C(CC=O)=CNCC1O
* O[C@@H]1CC2=CNC[C@@H](O)C2=N1, activation energy 188 ± 3 kJ/mol
* N=C1/C(=C/C[O-])C=[NH+]CC1O, activation energy 230 ± 3 kJ/mol
* O=C1CC2=C(N1)C(O)CNC2, activation energy 284 ± 3 kJ/mol
* CC1=CNCC(O)/C1=N/C=O, activation energy 398 ± 3 kJ/mol

C[SiH]1CCCN1
* [CH2-][SiH]1CCC[NH2+]1, activation energy 265 ± 2 kJ/mol
* C[SiH2]CCC=N, activation energy 327 ± 2 kJ/mol
* C[Si@@H]1C[C@H]1CN, activation energy 333 ± 2 kJ/mol
* C=CC[SiH](C)N, activation energy 334 ± 2 kJ/mol
* C.C1CN=[SiH]C1, activation energy 379 ± 2 kJ/mol
* CCC/N=[SiH]/C, activation energy 387 ± 2 kJ/mol
* CCC/N=[SiH]\C, activation energy 389 ± 2 kJ/mol
* C=N[SiH](C)CC, activation energy 447 ± 2 kJ/mol

C/C(=C/O)P(C)N
* C/P=C(\C)C=O.N, activation energy 111 ± 2 kJ/mol
* C.C/C(C=O)=P/N, activation energy 217 ± 2 kJ/mol
* C[C-]1C(O)[NH2+]P1C, activation energy 292 ± 2 kJ/mol

FO[C@@]12N[C@@H]1COS2
* O=C1NC(F)COS1, activation energy 48 ± 9 kJ/mol
* F.O=C1N=CCOS1, activation energy 53 ± 9 kJ/mol
* O=C(/[NH+]=C/C[O-])SF, activation energy 81 ± 9 kJ/mol

COC(Br)=C=C(Cl)C(C)C
* Br.COC#CC(Cl)=C(C)C, activation energy 182 ± 3 kJ/mol
* COC(Br)=C=C=C(C)C.Cl, activation energy 209 ± 3 kJ/mol
* C=O.CC(C)C(Cl)C#CBr, activation energy 243 ± 3 kJ/mol
* C/C(C(=O)Br)=C(\Cl)C(C)C, activation energy 256 ± 3 kJ/mol
* C=CC.COC(Br)C#CCl, activation energy 272 ± 3 kJ/mol
* CBr.CC(C)C(Cl)=C=C=O, activation energy 292 ± 3 kJ/mol

O=C1C=CC(=O)C=C1.OO
* O=C1C=CC(O)(OO)C=C1, activation energy 143 ± 2 kJ/mol

COc1ccc(C(N)C(=O)O)cc1
* COc1ccc(CN)cc1.O=C=O, activation energy 325 ± 4 kJ/mol
* COC1=CC[C@@]2(C=C1)N[C@H]2C(=O)O, activation energy 373 ± 9 kJ/mol